Computed reactions, easiest found (gas phase, electronic energies; reactants and products apart; closed-shell steps only)

From C=CC(=C)C.COCC(N)=O

| product | barrier (kcal/mol) | reaction energy (kcal/mol) | kind |
|---|---|---|---|
| COCC1(N)CC(C)=CCO1 | 41.0 ± 0.8 | -7.6 ± 0.8 | [4+2] cycloaddition |
| C=C(C)C(C)OC(=N)COC | 51.6 ± 0.8 | -1.0 ± 0.8 | addition |
| CC(C)=CCCOCC(N)=O | 53.6 ± 2.1 | -23.6 ± 0.8 | addition |
| C=C(C)CCOC(=N)COC | 60.2 ± 0.8 | 1.3 ± 0.8 | addition |
| C=C[C@@H](C)C[C@@H](OC)C(N)=O | 78.5 ± 0.8 | -19.8 ± 0.8 | addition |

* * *

From C=CC(=C)C.COCCO

| product | barrier (kcal/mol) | reaction energy (kcal/mol) | kind |
|---|---|---|---|
| C/C=C(/C)CC(CO)OC | 51.7 ± 2.0 | -23.4 ± 0.4 | addition |
| C=C(C)C(C)OCCOC | 53.6 ± 0.4 | -11.7 ± 0.4 | addition |
| C=CC(C)(C)COCCO | 54.9 ± 2.0 | -19.2 ± 0.4 | addition |
| C=CC(C)COCCOC | 65.9 ± 0.4 | -7.8 ± 0.4 | addition |
| C=C(C)CCC(CO)OC | 85.7 ± 0.5 | -21.4 ± 0.4 | addition |

* * *

From C=CC(=C)C.COCBr

| product | barrier (kcal/mol) | reaction energy (kcal/mol) | kind |
|---|---|---|---|
| COCC/C=C(\C)CBr | 37.3 ± 0.8 | -20.1 ± 0.6 |  |
| COC(Br)CC=C(C)C | 52.0 ± 2.1 | -25.6 ± 0.6 | addition |
| C/C=C(/C)CCOCBr | 52.6 ± 2.1 | -23.0 ± 0.6 | addition |
| CC(C)=CCCOCBr | 54.1 ± 2.1 | -23.2 ± 0.6 | addition |
| C/C=C(/C)CC(Br)OC | 54.5 ± 0.6 | -25.5 ± 0.6 | addition |
| C=CC(C)(C)COCBr | 55.6 ± 2.1 | -21.8 ± 0.6 | addition |
| C=CC(C)(CC)OCBr | 82.8 ± 0.6 | -22.0 ± 0.6 |  |

* * *

From C#CCOC.C=CC(=C)C

| product | barrier (kcal/mol) | reaction energy (kcal/mol) | kind |
|---|---|---|---|
| COCC1=CCC(C)=CC1 | 24.7 ± 0.4 | -61.8 ± 0.4 | [4+2] cycloaddition |
| C=CC(=C)C/C=C/COC | 34.8 ± 0.4 | -36.2 ± 0.4 | addition |

* * *

From C=C(C)COC.C=CC(=C)C

| product | barrier (kcal/mol) | reaction energy (kcal/mol) | kind |
|---|---|---|---|
| C=CC(C)(C)C/C(C)=C/OC | 37.8 ± 0.5 | -20.6 ± 0.4 | addition |
| C=C(COC)CC(C)C(=C)C | 38.8 ± 0.5 | -18.7 ± 0.5 | addition |

* * *

From C=C(C)COC.CS

| product | barrier (kcal/mol) | reaction energy (kcal/mol) | kind |
|---|---|---|---|
| COCC(C)(C)SC | 43.4 ± 0.6 | -24.0 ± 0.6 | addition |
| COCC(C)CSC | 49.2 ± 0.6 | -22.3 ± 0.6 | addition |
| COCC(C)CCS | 85.2 ± 0.6 | -22.7 ± 0.6 | addition |

* * *

From CCCOC.CS

| product | barrier (kcal/mol) | reaction energy (kcal/mol) | kind |
|---|---|---|---|
| CCCSC.CO | 71.3 ± 2.1 | -6.4 ± 0.5 |  |
| C.CCC(S)OC | 83.8 ± 2.1 | -7.1 ± 0.5 |  |
| CCCCS.CO | 96.8 ± 0.5 | -7.5 ± 0.5 |  |
| CCCO.CCS | 99.2 ± 2.1 | -10.1 ± 0.5 |  |

* * *

From COC.CS

| product | barrier (kcal/mol) | reaction energy (kcal/mol) | kind |
|---|---|---|---|
| CO.CSC | 67.9 ± 0.3 | -8.7 ± 0.3 |  |
| CCS.CO | 96.6 ± 0.3 | -10.3 ± 0.3 |  |